Easiest reactions found, calculated (gas phase, electronic energies; relative to the pair in contact; products in contact; ±0.9 kcal/mol)

C[O-].[N-]=[N+]=NCc1ccc(N)cc1

| product | barrier (kcal/mol) | reaction energy (kcal/mol) |
|---|---|---|
| CO.[N-]=N[N-]CC1=C=CC(=[NH2+])C=C1 | 11.0 | 10.2 |